Computed reactions, easiest found (gas phase, no zero-point energy; relative to separate molecules; ±0.9 kcal/mol)

Reactions of CC(=O)NCN=C=S.c1c[nH]cn1

| product | barrier (kcal/mol) | reaction energy (kcal/mol) | kind |
|---|---|---|---|
| CC(=O)N/C=N/C(=S)C1CN=CN1 | 41 | 0 | addition |
| CC(=O)NC/N=C(/S)C1C=NC=N1 | 54 | 14 | addition |